Easiest calculated reactions found for COc1ccc([SiH2]Cl)cc1, by partner (gas phase, no zero-point energy; reactants and products apart; closed-shell steps only; from a machine-learned potential, ±1 kcal/mol)

- formonitrile oxide → C=NO[SiH](Cl)c1ccc(OC)cc1 (barrier 20 kcal/mol, reaction energy -62 kcal/mol)
- diazomethane → COC1=CC=C([SiH2]Cl)[C@@H]2N=NC[C@H]12 (barrier 23 kcal/mol, reaction energy -9 kcal/mol)
- hydrogen fluoride → COc1ccc([SiH2]F)cc1.Cl (barrier 26 kcal/mol, reaction energy -8 kcal/mol)
- dimethylborane → COC1(B(C)C)C=CC([SiH2]Cl)=CC1 (barrier 33 kcal/mol, reaction energy +6 kcal/mol)
- 1,3-butadiene → C=C[C@@H]1C[C@@H]2C=C([SiH2]Cl)[C@H]1C=C2OC (barrier 36 kcal/mol, reaction energy +2 kcal/mol)
- methyl vinyl ether → COC1=C[C@@H]2C([SiH2]Cl)=C[C@H]1C[C@@H]2OC (barrier 40 kcal/mol, reaction energy +4 kcal/mol)
- furan → COC1=C[C@@H]2C([SiH2]Cl)=C[C@H]1[C@H]1OC=C[C@H]12 (barrier 42 kcal/mol, reaction energy +10 kcal/mol)
- trimethylamine → C.COc1ccc([SiH](Cl)N(C)C)cc1 (barrier 74 kcal/mol, reaction energy -34 kcal/mol)